Computed reactions, easiest found (gas phase, no zero-point energy; reactants and products apart; ±0.6 kcal/mol)

reaction, barrier, reaction energy (kcal/mol)
C=Cc1ccc(N)cc1.c1c[nH]cn1>>C[C@H](c1ccc(N)cc1)[C@H]1C=NC=N1,43.2,-8.0
CCN(N)C(C)(O)CC>>CCC(C)=O.CCNN,42.0,10.7
CCN(N)C(C)(O)CC>>C=C.CCC(C)(O)NN,70.9,22.5
CCN(N)C(C)(O)CC>>C=C(CC)N(N)CC.O,73.8,15.1
CCN(N)C(C)(O)CC>>CC.CCN(N)C(C)=O,87.0,-3.9